Calculated reactions, lowest barriers found (electronic energies, gas phase; reactants and products apart; ±0.8 kcal/mol)

{"reactant": "COC(S)N=S.NCC(Cl)NN", "reactions_kcal_mol": [{"product": "CO[C@@H](S)NSNC[C@@H](Cl)NN", "barrier": 28, "reaction_energy": -25, "type": "addition"}, {"product": "CO.NCC(Cl)[NH+](N)S/N=C/[S-]", "barrier": 40, "reaction_energy": 4}]}